Lowest calculated barriers found (electronic energies, gas phase; relative to separate molecules; ±1.1 kcal/mol)

From CC(=O)O/C=C/C#N.Oc1ccccc1

| product | barrier (kcal/mol) | reaction energy (kcal/mol) |
|---|---|---|
| CC(=O)OC[C@H](C#N)[C@@H]1C=CC=CC1=O | 41.5 | -4.1 |
| CC(=O)O/C(=C/C#N)C1(O)C=CCC=C1 | 62.5 | 12.3 |